Easiest reactions found, calculated (gas phase, electronic energies; relative to separate molecules; ±3 kJ/mol)

Reactant: Fc1ccco1.c1ccoc1
Product: FC1=C[C@H]2[C@@H](O1)[C@H]1C=C[C@@H]2O1
Barrier: 121 kJ/mol
Reaction energy: -6 kJ/mol

Reactant: Fc1ccco1.c1ccoc1
Product: Fc1ccc(C2C=CCO2)o1
Barrier: 214 kJ/mol
Reaction energy: -21 kJ/mol

Reactant: Fc1ccco1.c1ccoc1
Product: FC1(c2ccoc2)C=CCO1
Barrier: 217 kJ/mol
Reaction energy: -68 kJ/mol

Reactant: Fc1ccco1.c1ccoc1
Product: Fc1occc1C1C=CCO1
Barrier: 236 kJ/mol
Reaction energy: -15 kJ/mol

Reactant: Fc1ccco1.c1ccoc1
Product: Fc1cc(C2C=CCO2)co1
Barrier: 239 kJ/mol
Reaction energy: -17 kJ/mol